Lowest calculated barriers found (gas phase, electronic energies; reactants and products apart; closed-shell steps only)

product, barrier, reaction energy (kJ/mol)

COCOCc1cccs1
C=C1CC=CS1.COC=O	233 ± 3	34 ± 3
COC=O.Cc1cccs1	313 ± 9	-52 ± 3
COC.O=Cc1cccs1	324 ± 3	35 ± 3
C=O.COCc1cccs1	341 ± 3	72 ± 3
CO[C@H]1OC[C@@]12C=CCS2	348 ± 3	76 ± 3
CO[C@H]1OC[C@]12C=CCS2	361 ± 3	79 ± 3
COCO/C=C\C=C/C=S	409 ± 3	129 ± 3
C.O=COCc1cccs1	431 ± 3	-64 ± 3
COCOCC=C=CC=S	453 ± 3	210 ± 3
C=C=CC(=S)COCOC	467 ± 3	200 ± 3


COCOCc1ccco1.O=[O+][O-]
COCOC(OOO)c1ccco1	68 ± 9	-207 ± 2
COCO/C=C1/C=CC(OOO)O1	81 ± 6	-150 ± 5
OOOCOCOCc1ccco1	97 ± 9	-210 ± 2


COCOCCCO.S
CO.OCCCOCS	236 ± 3	4 ± 3